[1,3] hydrogen shift: 25 computed examples (gas phase, electronic energies; closed-shell steps only; from a machine-learned potential)

(barrier, reaction energy; kcal/mol)
- OC1=CSNC(=S)O1 → OC1=CSN=C(S)O1: 37.1 ± 0.6, 4.9 ± 0.6
- O=C1NCCSC1F → OC1=NCCSC1F: 44.2 ± 0.6, 10.0 ± 0.6
- NC(=O)/C=C\C[SiH3] → N=C(O)/C=C\C[SiH3]: 44.8 ± 0.5, 12.1 ± 0.5
- C=CC(S)S(C)=O → C=C[C-](S)[S+](C)O: 49.0 ± 0.5, 22.5 ± 0.5
- C=CC(Oc1ccccc1)S(C)=O → C=C[C-](Oc1ccccc1)[S+](C)O: 50.0 ± 0.9, 22.3 ± 0.9
- OC1=CSNC(=S)O1 → O=C1CSNC(=S)O1: 50.1 ± 0.6, -17.4 ± 0.6
- C=CC(C(=C)C)S(C)=O → C=CC(C(=C)C)[S+]([CH2-])O: 51.2 ± 0.6, 28.5 ± 0.7
- C=CC(C(F)F)S(C)=O → C=CC(C(F)F)[S+]([CH2-])O: 52.3 ± 0.6, 29.4 ± 0.7
- C=CC(N)S(C)=O → C=CC(N)[S+]([CH2-])O: 52.7 ± 0.5, 29.7 ± 0.5
- C=CC(C(C)=O)S(C)=O → C=C/C(=C(/C)[O-])[S+](C)O: 52.9 ± 0.6, 18.5 ± 0.6
- C=CONC(N=O)OC → C=CON/C(=N\O)OC: 65.7 ± 2.1, -24.8 ± 0.6
- C[C@@H](C#N)C1=NCC[C@@H]1F → C/C(C#N)=C1/NCCC1F: 65.8 ± 0.7, -2.1 ± 0.7
- CC1(C)OC=CC(=S)C1F → CC1(C)OC=CC(S)=C1F: 66.6 ± 0.7, 7.5 ± 0.7
- CCC(=S)C(N)Cl → C/C=C(\S)C(N)Cl: 67.6 ± 0.5, 1.6 ± 0.5
- C=C(SC)C(C)=O → C=C(O)C(=C)SC: 67.6 ± 0.5, 9.1 ± 0.5
- C=C(N)[SiH2]C(C)C → C=C([NH3+])[SiH-]C(C)C: 67.8 ± 0.5, 59.4 ± 0.5
- C=C1C(=C=C(C)N=O)NC1C → C=C(/C=C1/NC(C)C1=C)N=O: 69.0 ± 2.1, -11.4 ± 0.8
- COC(=O)CSCCN → CO/C(O)=C\SCCN: 70.1 ± 0.6, 26.8 ± 0.6
- CC1=[S+][BH2-]CC1Br → C=C1[SH+][BH2-]CC1Br: 71.6 ± 0.5, 11.6 ± 0.5
- N/C=C\C[SiH3] → N=CCC[SiH3]: 72.1 ± 0.3, 0.4 ± 0.4
- C=C(N)C(F)C(C)=N → C=C(N)C(F)C(=C)N: 72.1 ± 0.6, 4.8 ± 0.6
- CC1C(=O)CC2=C1SC2 → CC1C(O)=CC2=C1SC2: 76.5 ± 0.7, 14.1 ± 0.6
- C=CC/C=C/C[SiH3] → C=C/C=C/CC[SiH3]: 76.8 ± 0.5, -3.1 ± 0.5
- C=CC(C(=O)O)S(C)=O → C/C=C(\C(=O)O)S(C)=O: 79.7 ± 0.6, -2.3 ± 0.6
- N=C1CC1 → NC1=CC1: 92.0 ± 0.3, 13.1 ± 0.3